Loss of formaldehyde: 15 computed examples (electronic energies, gas phase; closed-shell steps only)

(barrier; kJ/mol)
CCC([SiH3])OCO → C=O.CCC(O)[SiH3]: 200 ± 2
C[C@H](CO)[C@](C)(O)C#CCl → C=O.CCC(C)(O)C#CCl: 399 ± 3
COC([O-])(C#N)OO → C=O.N=CC(=O)O[O-]: 248 ± 2
C=NC(OC)/C(C)=C\C → C=N/C=C(/C)CC.C=O: 215 ± 3
C=C(CC)C1(CON)CC1 → C=O.CCC(CN)=C1CC1: 263 ± 9
C=NC(/C=N/C)(CO)CF → C=N/C(=C/NC)CF.C=O: 140 ± 3
CSCOCBr → C=O.CSCBr: 332 ± 2
OCC1(/C(O)=C\S)CNC1 → C=O.O/C(=C/S)C1CNC1: 396 ± 3
CC/C(S)=N/COCBr → C=NC(S)(Br)CC.C=O: 148 ± 3
C=C(CCl)CSCO → C=C(CS)CCl.C=O: 229 ± 2
OC/C=C(\F)Br → C=C(F)Br.C=O: 314 ± 2
CC/C(C)=C(\C)OCF → C=O.CC/C(C)=C(\C)F: 306 ± 3
CC/C(O)=C(\F)COC → C=C(F)C(O)CC.C=O: 235 ± 3
OCSC1=NCCOC1 → C=O.S=C1COCCN1: 69 ± 3
C=C=C(C(=C)C)C(C)(C)OC → C=CC(C(=C)C)=C(C)C.C=O: 189 ± 2